Calculated barriers (electronic energies, gas phase; relative to separate molecules; machine-learned potential, ±3 kJ/mol)

Reactant: C=CCC1=CS1.CC1=NCOC1
Product: CC1(CCCC2=CS2)COC=N1
Barrier: 140 kJ/mol


Reactant: C/C=C/CC=O.O=C1CC=CP1
Product: C/C=C/C[C@@H](O)[C@H]1C=CC(=O)P1
Barrier: 121 kJ/mol


Reactant: CCCCC(O)(F)C#N
Product: CCCCC(=O)C#N.F
Barrier: 193 kJ/mol

Reactant: CCCCC(O)(F)C#N
Product: CCCCC(=O)F.[C-]#[NH+]
Barrier: 247 kJ/mol

Reactant: CCCCC(O)(F)C#N
Product: CCC/C=C(\O)C#N.F
Barrier: 259 kJ/mol

Reactant: CCCCC(O)(F)C#N
Product: C=CCC.N=C=C(O)F
Barrier: 327 kJ/mol

Reactant: CCCCC(O)(F)C#N
Product: CC[C@@H]1C[C@@](O)(F)[C]N1
Barrier: 359 kJ/mol